Calculated relative energies of isomers, kcal/mol (gas phase, electronic energies; best shapes found; ±0.6 kcal/mol)

C[C@@]1(O)CCC[C@H]1F  0.0
CCCC(F)C(C)=O  4.2
C=C(O)C(F)CCC  15.5
CCC/C(F)=C(/C)O  16.6

C=NOC(=O)CC(=O)OC  0.0
C=NOC(=O)/C=C(\O)OC  8.2
C=NO/C(O)=C\C(=O)OC  14.8